Computed reactions, easiest found (gas phase, no zero-point energy; reactants and products apart)

product, barrier, reaction energy (kJ/mol)

CC=C=C(N)C(C)CC(C)=S
C/C=C/[C@@]1(N)SC(C)=C[C@H]1C	146 ± 3	-118 ± 3

* * *

O=C=C(SCCO)SPC[SiH3]
O=C1OCCSC1SPC[SiH3]	204 ± 3	-110 ± 3
C=CO.O=CC(=S)SPC[SiH3]	221 ± 3	+53 ± 3
C=CSC(=C=O)SPC[SiH3].O	273 ± 3	+47 ± 3
C=O.CSC(=C=O)SPC[SiH3]	391 ± 3	+79 ± 3

* * *

CCSC(O)(Cl)SS
CC/[S+]=C(\O)S[S-].Cl	63 ± 2	+18 ± 2
CCSC(=O)SS.Cl	86 ± 2	-31 ± 2
CCSC(O)(S)SCl	147 ± 2	+26 ± 2
CCS.O=C(Cl)SS	177 ± 2	+8 ± 2
CCSC(=O)Cl.SS	194 ± 2	-4 ± 2
CCC(O)(SS)SCl	206 ± 2	-6 ± 2

* * *

O=C(Cl)OC1(NO)C=C1
O=C(O)Cl.ON=C1C=C1	62 ± 3	+54 ± 3
O=C(Cl)OC1C=C1NO	73 ± 3	-12 ± 3
O=C=O.ONC1=CC1Cl	82 ± 3	-68 ± 3
C=C/C(=N/O)OC(=O)Cl	179 ± 3	-170 ± 3
OC1(Cl)ONC2(C=C2)O1	186 ± 3	+19 ± 3

* * *

C=C[C@@]12N[C@@H]1NB2C
C=Cc1[nH]c[nH+][b-]1C	89 ± 2	-184 ± 2
C=CC1(B(C)N)C=N1	202 ± 3	-54 ± 3
C/C=C1\N=CNB1C	231 ± 2	-232 ± 2
C/C=C1/B(C)NC1=N	244 ± 9	-150 ± 2

* * *

CCCC1CCC1=O
C=C.CCCC=C=O	216 ± 1	+121 ± 1
C=C=O.C=CCCC	219 ± 1	+108 ± 1
CCCC1(C=O)CC1	311 ± 1	+24 ± 1
CCCC1=C(O)CC1	331 ± 1	+55 ± 1
CCCCCC=C=O	333 ± 1	+14 ± 1
CCC[C@@H]1C[C@@H]1C=O	336 ± 1	+27 ± 1

* * *

N=C(O)C(P)C#CPN
NPC#CC(P)C(N)=O	148 ± 3	-50 ± 3
N=C=O.NPC=C=CP	203 ± 3	+24 ± 3
N=C(O)C(P)C1=CP1N	220 ± 3	-13 ± 3
N#CO.NPC=C=CP	257 ± 3	+127 ± 3
NPC1N=C(O)C=C1P	329 ± 3	-122 ± 3
NPC1=CN=C(O)C1P	334 ± 3	-105 ± 3

* * *

CC(C)=C(Cl)[C@@]1(O)O[C@H]1O
CC(C)=C(Cl)C(O)(O)C=O	141 ± 3	-57 ± 3
CC(C)/C(Cl)=C(/O)OC=O	148 ± 3	-92 ± 3
CC(C)=C(Cl)C(=O)C(O)O	170 ± 3	-79 ± 3
CC1(C)OC(O)C(O)=C1Cl	175 ± 3	-90 ± 3

* * *

CC1=CCC1SF
C=C/C(C)=C\SF	124 ± 2	-28 ± 2
CC1=CC[CH-][S+]1F	172 ± 2	-24 ± 2
CC1=CCC1=S.F	218 ± 2	-32 ± 2
C/C(F)=C/CC=S	302 ± 2	-85 ± 2

* * *

C=CO/N=C\O.CC(C)=NS
C=C(C)N(S)C(C)O/N=C\O	156 ± 3	-62 ± 3
CC(C)=NSC(C)O/N=C\O	170 ± 3	-111 ± 3

* * *

O=BCN=C=O.OC=C1CCC1
O=BC/N=C(\O)C1(C=O)CCC1	68 ± 4	-92 ± 4
O=BC/N=C/OC1(C=O)CCC1	247 ± 4	-10 ± 4
O=BCNC(=O)C1CC(=CO)C1	351 ± 4	-90 ± 4

* * *

CC(F)/N=C/Cl.CS/C=C(/N)O
CS[C@@H](C(N)=O)[C@@H](Cl)N[C@H](C)F	90 ± 4	-159 ± 4